Calculated reaction energies (electronic energies, gas phase; closed-shell steps only; ±3 kJ/mol)

**CC1=C=CCC(C)(C)/C1=N/N**
- CC1=C2CCC(C)(C)C12N=N: ΔE 58 kJ/mol
- CC1=C(N=N)C(C)(C)CC=C1: ΔE -136 kJ/mol  ([1,5] hydrogen shift)